[R]CP(=O)(O)O: computed barriers for 12 substituents R (gas phase, electronic energies; products apart; closed-shell steps only; lowest routes found; machine-learned potential, ±3 kJ/mol)

R = tert-butyl: CC(C)(C)CP(=O)(O)O → CC(C)(C)C.O=P(=O)O

| R | barrier (kJ/mol) | reaction energy (kJ/mol) |
|---|---|---|
| isopropenyl | 147 | 177 |
| trimethylsilyl | 262 | 189 |
| silyl | 267 | 178 |
| tert-butyl | 281 | 171 |
| cyclobutyl | 284 | 178 |
| 2-thienyl | 285 | 174 |
| fluoro | 288 | 151 |
| trifluoromethyl | 290 | 149 |
| bromo | 290 | 161 |
| mercapto | 291 | 175 |
| trifluoromethoxy | 291 | 150 |
| dihydroxyboryl | 313 | 210 |